Loss of hydrogen chloride, calculated (electronic energies, gas phase; closed-shell steps only; machine-learned potential, ±0.6 kcal/mol)

(barrier; kcal/mol)
CC1=CCNC1(Cl)CF → CC1=CCN/C1=C\F.Cl: 22.4
CC/C=C/C(C)(C)Cl → C=C(C)/C=C/CC.Cl: 45.2
C=C(Cl)CC(C=O)C=O → C#CCC(C=O)C=O.Cl: 75.3
CC(Cl)CC1CC=CC1 → C/C=C/C1CC=CC1.Cl: 55.8
CC=C=CON(C)C(N)(O)Cl → CC=C=CON(C)C(N)=O.Cl: 13.5
C=C[C@](C)(O)C(C)(C)[C@@H](C)Cl → C=CC(C)(C)C(C)(O)C=C.Cl: 53.0